Calculated relative energies of isomers, kcal/mol (gas phase, no zero-point energy; best shapes found; ±0.6 kcal/mol)

OCN1COC(=S)C1 < OCN1CCC(=S)O1 < O=CN(O)CCC=S < ON1CCC(=S)OC1 < SC12CCN(CO1)O2 < ON1CC=C(S)OC1 < CCC(=S)OCN=O
0.0, 25.3, 28.7, 29.4, 30.1, 37.7, 46.6

---

O=C1[C@H](O)N[C@@H]1P(F)F < N[C@@H]1P(F)O[C@]1(F)C=O < O[C@@]1(F)[C@@H]2N[C@H]1OP2F < O=C(F)C(O)N/C=P\F < O=C(F)C(O)N/C=P/F < O[C@@H]1N[C@@H]2P(F)O[C@]12F < O[C@@H]1N=C[C@]1(F)OPF
0.0, 4.8, 10.4, 11.6, 14.6, 15.1, 26.3

---

C[C@@H](O)[C@@](C)(N)S < CC(C)(N)C(O)S < CC(C)([NH3+])[C-](O)S
0.0, 0.3, 62.3

---

C/C(C=O)=C(/C=O)CCP < C/C(C=O)=C1\C[C@@H](P)[C@@H]1O < C/C(=C/O)C1=C(O)C(P)C1 < CC1=C2C[C@@H](P)[C@@H]2O[C@H]1O < C=C1[C@@H](O)[C@@]12C[C@@H](P)[C@@H]2O
0.0, 10.8, 14.5, 20.2, 46.3